Calculated reactions, lowest barriers found (gas phase, no zero-point energy; reactants and products apart; closed-shell steps only; from a machine-learned potential, ±0.6 kcal/mol)

From CCC(C)CCCF

| product | barrier (kcal/mol) | reaction energy (kcal/mol) | kind |
|---|---|---|---|
| C=CCC(C)CC.F | 62.6 | 12.6 | loss of hydrogen fluoride |

* * *

From C=NC1(O)CC1.COPCS

| product | barrier (kcal/mol) | reaction energy (kcal/mol) | kind |
|---|---|---|---|
| COP(CS)CNC1(O)CC1 | 34.8 | -24.0 | addition |

* * *

From C=NC(=C)OC(=C)N

| product | barrier (kcal/mol) | reaction energy (kcal/mol) | kind |
|---|---|---|---|
| C=C=NCCC(N)=O | 23.8 | -25.6 | [3,3] sigmatropic shift |
| C=C(N)OC1=NCC1 | 38.9 | -3.5 | ring closure (ring of 4) |
| C=C=N.C=NC(C)=O | 46.0 | 7.5 |  |
| C=N[C]CCC(N)=O | 48.5 | -3.3 | [2,3] sigmatropic shift |
| C=C1NCNC(=C)O1 | 48.6 | -8.7 |  |
| C#CN.C=NC(C)=O | 57.6 | 21.6 |  |
| C=C=N.C=NC(=C)O | 61.4 | 22.1 |  |

* * *

From CC(C)=C(C)/C=C/N

| product | barrier (kcal/mol) | reaction energy (kcal/mol) | kind |
|---|---|---|---|
| CC1=CC(N)C1(C)C | 37.2 | 9.3 | ring closure (ring of 4) |
| C=C(C)[C@]1(C)C[C@H]1N | 65.9 | 12.4 |  |
| CC(C)=C(C)CC=N | 66.5 | 1.2 | [1,3] hydrogen shift |
| CC1=C[C@H](N)C[C@@H]1C | 73.2 | -11.8 |  |
| C/C(=C\C=N)C(C)C | 82.2 | -1.2 | [1,5] hydrogen shift |

* * *

From C/N=C/CF.FC1=C=[PH]=C1Cl

| product | barrier (kcal/mol) | reaction energy (kcal/mol) | kind |
|---|---|---|---|
| CN[C@H](CF)[C@]1(F)C2=P[C@@]21Cl | 9.8 | -32.0 |  |

* * *

From C=C(Cl)OC(C)Br

| product | barrier (kcal/mol) | reaction energy (kcal/mol) | kind |
|---|---|---|---|
| C=CBr.CC(=O)Cl | 44.1 | -0.1 |  |
| Br.C=COC(=C)Cl | 45.8 | 23.9 | loss of hydrogen bromide |
| C[CH-]/[O+]=C(/Cl)CBr | 49.1 | 47.1 | [1,4] shift of a group |
| C=C(Cl)Br.CC=O | 64.7 | 14.2 | loss of acetaldehyde |
| C#COC(C)Br.Cl | 65.7 | 41.5 | loss of hydrogen chloride |
| C=C(O)Cl.C=CBr | 69.2 | 20.5 |  |
| C=C(Cl)OCCBr | 73.8 | 4.1 |  |